Calculated reaction energies (electronic energies, gas phase; relative to the pair in contact; ±4 kJ/mol)

Start: C=C=Cc1ccncc1.[CH2+]OC
* C=C([CH+]c1ccncc1)COC, energy change -101 kJ/mol  (addition)